Computed reactions, easiest found (gas phase, electronic energies; reactants and products apart; closed-shell steps only)

Start: BNCC(=C)C.OC#C/N=C/Br

| product | reaction energy (kcal/mol) | barrier (kcal/mol) |
|---|---|---|
| BNC[C@@]1(C)C[C@H](Br)N=C=C1O | -33.0 ± 0.8 | 24.8 ± 0.8 |


Start: C=CC1=C=NCC(OC)=C1

| product | reaction energy (kcal/mol) | barrier (kcal/mol) |
|---|---|---|
| C=C/C(C#N)=C/C(=C)OC | -45.2 ± 0.7 | 16.1 ± 2.1 |
| C=CC1=CC(OC)C=N[C]1 | 15.3 ± 0.7 | 52.9 ± 0.7 |
| C=C[C@@H]1C2=NC=C(OC)[C@H]21 | 5.2 ± 0.7 | 69.8 ± 2.1 |
| CO[C@@]12CN=C=C3[C@@H](C1)[C@H]32 | 32.6 ± 0.7 | 84.9 ± 0.8 |


Start: C/C=C(O)/C(CO)=N/C

| product | reaction energy (kcal/mol) | barrier (kcal/mol) |
|---|---|---|
| C=O.CCC(O)=C=NC | 41.6 ± 0.6 | 62.0 ± 0.6 |
| CCC(=O)/C(=C/O)NC | -11.4 ± 0.6 | 63.5 ± 0.6 |
| CCC(=O)/C(CO)=N/C | -5.3 ± 0.6 | 70.3 ± 0.6 |
| C/N=C1\CO[C@@H](C)[C@@H]1O | -3.5 ± 0.6 | 83.1 ± 0.6 |
| C/C=C(O)/C(=C\O)NC | 4.8 ± 0.6 | 87.6 ± 0.6 |


Start: C/C(CO)=C(\[SiH3])S

| product | reaction energy (kcal/mol) | barrier (kcal/mol) |
|---|---|---|
| C=C(C)C([SiH3])=S.O | 7.3 ± 0.5 | 33.1 ± 0.5 |
| C/C(=C/S[SiH3])CO | -13.6 ± 0.5 | 45.7 ± 0.5 |
| C[C@@]1([C@@H]([SiH3])S)CO1 | 10.1 ± 0.5 | 66.9 ± 0.5 |
| C=C(C)C(=[SiH2])S.O | 25.3 ± 0.5 | 84.7 ± 0.5 |


Start: C/C(O)=C(/C)C1(O)C=C1O

| product | reaction energy (kcal/mol) | barrier (kcal/mol) |
|---|---|---|
| C=C(O)C(=O)/C(C)=C(\C)O | -45.5 ± 0.4 | 28.4 ± 0.5 |


Start: CCC/N=C(\C)C(C)ON

| product | reaction energy (kcal/mol) | barrier (kcal/mol) |
|---|---|---|
| C/C=C(\C)NCCC.N=O | 29.7 ± 0.7 | 45.4 ± 0.7 |
| CCC/N=C(\C)C(C)=O.N | -38.2 ± 0.7 | 68.8 ± 0.7 |
| C/C=C(C)\N=C\CC.NO | 14.4 ± 0.7 | 93.2 ± 0.7 |
| C/C=C(C)/N=C\CC.NO | 17.2 ± 0.7 | 95.5 ± 0.7 |